Computed reactions and their energies (electronic energies, gas phase; products apart; closed-shell steps only; from a machine-learned potential, ±3 kJ/mol)

Start: CSN(C)S/C(=C/CN)CO

| product | reaction energy (kJ/mol) |
|---|---|
| CSN(C)SC1(CCN)CO1 | +38 |
| CSN(C)S[C@H](CO)[C@H]1CN1 | +37 |
| C=O.CSN(C)S/C=C/CN | +89 |